Lowest calculated barriers found (gas phase, no zero-point energy; products apart; machine-learned potential)

{"reactant": "CN1NCCC1(C)S", "reactions_kj_mol": [{"product": "C[NH+]1NCCC1(C)[S-]", "barrier": 120, "reaction_energy": 66, "error": 2, "type": "[1,3] hydrogen shift"}, {"product": "C=C1CCNN1C.S", "barrier": 160, "reaction_energy": 88, "error": 2, "type": "loss of hydrogen sulfide"}, {"product": "CCNN(C)C(C)=S", "barrier": 311, "reaction_energy": -9, "error": 2}, {"product": "C=NC(C)(S)CCN", "barrier": 351, "reaction_energy": -26, "error": 2}]}

---

{"reactant": "C[C@H](Cl)C#C/C=C/[C@@H]1CN1", "reactions_kj_mol": [{"product": "CC(Cl)C#C/C=C/CC=N", "barrier": 221, "reaction_energy": -59, "error": 9}, {"product": "CC(Cl)C#CC/C=C\\C=N", "barrier": 233, "reaction_energy": -57, "error": 9}, {"product": "C/N=C/C=C/C#CC(C)Cl", "barrier": 295, "reaction_energy": -62, "error": 3}, {"product": "Cl[C@H]1CC1=C=CC[C@@H]1CN1", "barrier": 345, "reaction_energy": 90, "error": 3}, {"product": "CC(Cl)C=C=C/C=C1/CN1", "barrier": 366, "reaction_energy": 26, "error": 3, "type": "[1,5] hydrogen shift"}]}